Calculated reactions, lowest barriers found (gas phase, electronic energies; products apart; closed-shell steps only; from a machine-learned potential, ±0.6 kcal/mol)

**CCCOC(=N)NOC**

| product | reaction energy (kcal/mol) | barrier (kcal/mol) | kind |
|---|---|---|---|
| C=O.CCCOC(=N)N | -25.5 | 42.4 | loss of formaldehyde |
| CCCO/C(N)=N\OC | 1.4 | 48.4 | [1,3] hydrogen shift |
| CCC[OH+]C(=N)[N-]OC | 50.2 | 59.2 | [1,3] hydrogen shift |
| C=CC.CONC(=N)O | 14.9 | 71.4 | loss of propene |
| CCCNC(=O)NOC | -19.5 | 71.8 | [1,3] shift of a group |
| CCCO.CONC#N | 26.7 | 72.8 |  |